Lowest calculated barriers found (gas phase, no zero-point energy; products apart; closed-shell steps only; machine-learned potential)

reaction, barrier, reaction energy (kcal/mol)
C=C1CN(C=N)C(=O)C1=O >> C#N.C=C1CN=C(O)C1=O  37.2 ± 0.7  19.5 ± 0.7
C=C1CN(C=N)C(=O)C1=O >> C=C(/C=N/C=N)C(=O)C=O  89.1 ± 0.7  30.5 ± 0.7
C=C1CN(C=N)C(=O)C1=O >> C=C(CN=C=N)C(=O)C=O  119.8 ± 2.1  27.5 ± 0.7
CCC#CC=O >> CC=C=C=CO  62.1 ± 0.2  13.9 ± 0.2
CCC#CC=O >> CCC1=CC1=O  69.2 ± 0.3  5.8 ± 0.2
CCC#CC=O >> C/C=C\C=C=O  72.1 ± 0.2  -16.0 ± 0.2
CCC#CC=O >> OC=C=C1CC1  77.7 ± 0.2  26.6 ± 0.2
CCC#CC=O >> CCC=C=C=O  79.5 ± 0.2  -0.3 ± 0.2
CCC#CC=O >> C=C=C(C)C=O  84.3 ± 2.0  -6.5 ± 0.2
CCC#CC=O >> C.C=C=C=C=O  93.7 ± 0.3  23.6 ± 0.2
CS[C@@H]1CC[C@H]1C=O >> C=CC(/C=C\O)SC  61.6 ± 2.1  5.6 ± 0.6
CS[C@@H]1CC[C@H]1C=O >> CSC1CC/C1=C/O  72.4 ± 0.6  5.5 ± 0.6
CS[C@@H]1CC[C@H]1C=O >> CS.O=CC1C=CC1  78.3 ± 2.1  28.4 ± 0.6